NC(=O)c1ccccn1 with 8 partners: lowest calculated barriers found (gas phase, electronic energies; relative to separate molecules; machine-learned potential, ±4 kJ/mol)

| partner | products | barrier (kJ/mol) | reaction energy (kJ/mol) |
|---|---|---|---|
| hydrazoic acid | NC(=O)[C@]12N=CC=C[C@H]1NN=N2 | 142 | +45 |
| acetic acid | CC(O)(O)OC(=N)c1ccccn1 | 95 | +52 |
| ozone | NC(=O)[C@]12N=CC=C[C@H]1OOO2 | 58 | -84 |
| methyl azide | CN1N=N[C@H]2C=NC(C(N)=O)=C[C@H]21 | 128 | +24 |
| furan | NC(=O)[C@]12C=C[C@H](C=N1)[C@H]1OC=C[C@H]12 | 142 | +42 |
| methanethiol | CSC1C=CCC(C(N)=O)=N1 | 178 | +41 |
| 1,3-butadiene | C=C[C@H]1CN2C=C[C@H]1C=C2C(N)=O | 188 | +71 |
| hydrogen bromide | NC(O)(Br)c1ccccn1 | 40 | +25 |